Calculated relative energies of isomers, kJ/mol (gas phase, electronic energies; best shapes found; ±4 kJ/mol)

O=C(/C=C(/[O-])CC1CC1)CCF  0
O=C1CC([O-])(CCF)C2(CC2)C1  67
O=C(CCF)C/C([O-])=C\C1CC1  83
[CH2-][C@H]1CC(=O)[C@@H](C(=O)CCF)C1  169